Computed reactions, easiest found (electronic energies, gas phase; reactants and products apart; closed-shell steps only)

# CC#CC1=CC(C)C(=N)OC1
  CC#C/C(=C/C(C)C#N)CO   ΔE 6 ± 1 kcal/mol, Ea = 59 ± 1 kcal/mol

---

# C=C(C)C#CC(O)=S
  C=C(C)C#CC(=O)S   ΔE -1 ± 1 kcal/mol, Ea = 30 ± 1 kcal/mol  ([1,3] hydrogen shift)
  CC1=C=C=C(O)SC1   ΔE 39 ± 1 kcal/mol, Ea = 46 ± 1 kcal/mol  (ring closure (ring of 6))
  C=C1CC1=C=C(O)S   ΔE 46 ± 1 kcal/mol, Ea = 78 ± 1 kcal/mol
  CC1=CC1=C=C(O)S   ΔE 49 ± 1 kcal/mol, Ea = 79 ± 1 kcal/mol
  CC1=C=C2SC2(O)C1   ΔE 61 ± 2 kcal/mol, Ea = 95 ± 1 kcal/mol

---

# CC1(C)CC(=S)S/C1=C\N
  CC1(C)C[C@@]2(S)S[C@@]12C=N   ΔE 31 ± 1 kcal/mol, Ea = 44 ± 1 kcal/mol
  CC1(C)CC(=S)SC1[C]N   ΔE 33 ± 1 kcal/mol, Ea = 61 ± 1 kcal/mol  ([1,2] hydrogen shift)
  CC1(C)C=C(S)S/C1=C\N   ΔE 10 ± 1 kcal/mol, Ea = 63 ± 1 kcal/mol  ([1,3] hydrogen shift)
  CC1(C)CC(=S)SC1C=N   ΔE 2 ± 1 kcal/mol, Ea = 70 ± 1 kcal/mol  ([1,3] hydrogen shift)
  CC1(C)C=C([S-])[S+]=C1CN   ΔE 40 ± 1 kcal/mol, Ea = 80 ± 2 kcal/mol  ([1,4] hydrogen shift)
  CC(C)(CC=S)C(=S)C=N   ΔE 30 ± 1 kcal/mol, Ea = 84 ± 2 kcal/mol
  C=C(C)CC(=S)S/C=C\N   ΔE 22 ± 1 kcal/mol, Ea = 106 ± 1 kcal/mol

---

# C=C(Br)C1=NC1.O=C1C/C1=C/O
  C=C(Br)C1(O/C=C2/CC2=O)CN1   ΔE -21 ± 1 kcal/mol, Ea = 25 ± 1 kcal/mol  (addition)
  C[C@@](Br)(C1=NC1)[C@@]1(C=O)CC1=O   ΔE -39 ± 1 kcal/mol, Ea = 28 ± 1 kcal/mol  (addition)
  O[C@@H]1C2=C(C2)OC[C@@]1(Br)C1=NC1   ΔE -3 ± 1 kcal/mol, Ea = 39 ± 1 kcal/mol  ([4+2] cycloaddition)

---

# CC1=NC(F)=C(Br)C1
  CC1C=C(Br)C(F)=N1   ΔE -3 ± 1 kcal/mol, Ea = 28 ± 1 kcal/mol  ([1,5] hydrogen shift)
  CC1=CC(Br)C(F)=N1   ΔE -1 ± 1 kcal/mol, Ea = 36 ± 1 kcal/mol  ([1,5] hydrogen shift)
  C=C1CC(Br)C(F)=N1   ΔE -2 ± 1 kcal/mol, Ea = 72 ± 1 kcal/mol  ([1,5] hydrogen shift)
  C=C1CC(Br)=C(F)N1   ΔE 10 ± 1 kcal/mol, Ea = 77 ± 1 kcal/mol  ([1,3] hydrogen shift)

---

# C/N=C(/OC)SSC
  C=S.CNC(=S)OC   ΔE 16 ± 1 kcal/mol, Ea = 49 ± 1 kcal/mol
  CSSC(=O)N(C)C   ΔE -21 ± 1 kcal/mol, Ea = 54 ± 1 kcal/mol  ([1,3] shift of a group)
  C=NC(=S)OC.CS   ΔE 22 ± 1 kcal/mol, Ea = 58 ± 2 kcal/mol  (loss of methanethiol)
  C=O.CN[C]SSC   ΔE 39 ± 1 kcal/mol, Ea = 76 ± 1 kcal/mol  (loss of formaldehyde)

---

# CC1=C(C)[C@@H](C)C[C@@H]1C
  C.CC1=CCC(C)=C1C   ΔE 15 ± 1 kcal/mol, Ea = 78 ± 1 kcal/mol  (loss of methane)

---

# CCO[C@@H](C)[C@@H](N)CO
  C=C.C[C@H](O)[C@@H](N)CO   ΔE 19 ± 1 kcal/mol, Ea = 72 ± 1 kcal/mol  (loss of ethylene)
  CCOC(C)/C=C\O.N   ΔE 10 ± 1 kcal/mol, Ea = 83 ± 1 kcal/mol  (loss of ammonia)
  C=O.CCOC(C)CN   ΔE 22 ± 1 kcal/mol, Ea = 105 ± 1 kcal/mol  (loss of formaldehyde)

---

# CC1=NNCC1(C)O
  Cc1c[nH]nc1C.O   ΔE -12 ± 1 kcal/mol, Ea = 57 ± 1 kcal/mol  (loss of water)
  C=C1CNN=C1C.O   ΔE 14 ± 1 kcal/mol, Ea = 66 ± 1 kcal/mol  (loss of water)
  CC1=[NH+][N-]CC1(C)O   ΔE 25 ± 1 kcal/mol, Ea = 67 ± 1 kcal/mol  ([1,2] hydrogen shift)
  C=C1NNCC1(C)O   ΔE 14 ± 1 kcal/mol, Ea = 78 ± 1 kcal/mol  ([1,3] hydrogen shift)
  C.CC1=C(O)CN=N1   ΔE 22 ± 1 kcal/mol, Ea = 81 ± 1 kcal/mol  (loss of methane)
  C.CC1=NNCC1=O   ΔE 8 ± 1 kcal/mol, Ea = 87 ± 1 kcal/mol  (loss of methane)
  C[C@@H]1N=NC[C@]1(C)O   ΔE 6 ± 1 kcal/mol, Ea = 106 ± 2 kcal/mol  ([1,3] hydrogen shift)

---

# NC1=CC(F)C(=O)CN1
  F.NC1=NCC(=O)C=C1   ΔE -2 ± 1 kcal/mol, Ea = 32 ± 1 kcal/mol  (loss of hydrogen fluoride)
  [NH-]C1=CC(F)C(=O)C[NH2+]1   ΔE 32 ± 1 kcal/mol, Ea = 50 ± 1 kcal/mol  ([1,3] hydrogen shift)
  [NH3+]C1=CC(F)C(=O)C[N-]1   ΔE 39 ± 1 kcal/mol, Ea = 52 ± 1 kcal/mol  ([1,3] hydrogen shift)
  NC1=C[C@@H](F)[C@@]2(O)CN12   ΔE 22 ± 1 kcal/mol, Ea = 69 ± 1 kcal/mol
  NC1=NCC(=O)C(F)C1   ΔE -7 ± 1 kcal/mol, Ea = 76 ± 1 kcal/mol  ([1,3] hydrogen shift)
  N=C1NC[C@]2(O)[C@H](F)[C@H]12   ΔE 17 ± 1 kcal/mol, Ea = 78 ± 1 kcal/mol
  N=C1NC[C@@]2(O)[C@H](F)[C@@H]12   ΔE 17 ± 1 kcal/mol, Ea = 79 ± 1 kcal/mol

---

# C=C(P)C1CNNC1=O
  CC(=P)C1CNNC1=O   ΔE -3 ± 1 kcal/mol, Ea = 68 ± 1 kcal/mol  ([1,3] hydrogen shift)

---

# N=C1C2=C[C@@H]2C[C@@H]1N
  [NH-]C1=C2[C@H]3C[C@@H]1[NH2+][C@@H]23   ΔE 16 ± 1 kcal/mol, Ea = 20 ± 1 kcal/mol  (ring closure (ring of 5))